Calculated reaction energies (electronic energies, gas phase; relative to separate molecules; ±3 kJ/mol)

CNC(=S)C=O.CSC(=S)S
* CNC(S)(C=O)SC(=S)SC, energy change 6 kJ/mol  (addition)